Lowest calculated barriers found (gas phase, no zero-point energy)

CC[Si]1(P)CC1=S
- C=C1S[Si]1(P)CC: ΔE -31 ± 1 kcal/mol, activation energy 14 ± 1 kcal/mol
- CC[Si](=P)CC=S: ΔE -16 ± 1 kcal/mol, activation energy 41 ± 2 kcal/mol
- P[Si]1(CC=S)CC1: ΔE -7 ± 1 kcal/mol, activation energy 50 ± 2 kcal/mol
- CC[Si]1(P)C=C1S: ΔE -7 ± 1 kcal/mol, activation energy 53 ± 1 kcal/mol